Easiest reactions found, calculated (gas phase, no zero-point energy; relative to separate molecules; closed-shell steps only; machine-learned potential, ±0.8 kcal/mol)

{
  "reactant": "C=CCON.NCC(O)CCl",
  "reactions_kcal_mol": [
    {
      "product": "C[C@@H](CON)NC[C@@H](O)CCl",
      "barrier": 53.0,
      "reaction_energy": -19.1,
      "type": "addition"
    },
    {
      "product": "C[C@@H](CON)O[C@H](CN)CCl",
      "barrier": 55.5,
      "reaction_energy": -16.3,
      "type": "addition"
    },
    {
      "product": "NCC(O)(CCl)CCCON",
      "barrier": 86.5,
      "reaction_energy": -25.7,
      "type": "addition"
    },
    {
      "product": "C[C@@H](CON)[C@@](O)(CN)CCl",
      "barrier": 87.2,
      "reaction_energy": -25.5,
      "type": "addition"
    }
  ]
}